Substituent effects on [R]C1=CC(=O)C=CC1=O with hydrogen chloride (addition), calculated (gas phase, no zero-point energy; relative to separate molecules; lowest routes found; ±4 kJ/mol)

R = mercapto: Cl.O=C1C=CC(=O)C(S)=C1 → O=C1C=CC(=O)[C@@H](Cl)[C@@H]1S

R,barrier / kJ/mol,reaction energy / kJ/mol
dimethylphosphino,188,-48
carbamoyl,191,-37
formyl,192,-37
H,197,-46
2-thienyl,212,-16
chloro,218,-39
mercapto,221,-19
trifluoromethoxy,226,-32
dimethylamino,227,-6